Loss of acetaldehyde: 10 computed examples (electronic energies, gas phase; products apart; closed-shell steps only; from a machine-learned potential)

barrier, reaction energy in kcal/mol
C[BH2-][S+](C)C(C)=O>>CBSC.CC=O  18.7 ± 0.5  -7.5 ± 0.5
C[C@H](O)[C@H](S)C(=S)Cl>>CC=O.S/C=C(\S)Cl  33.6 ± 0.6  20.3 ± 0.6
C[C@H](O)[C@H](S)C(=S)Cl>>CC=O.S/C=C(/S)Cl  34.6 ± 0.6  20.3 ± 0.6
C=C=CCC(C)O>>C=CC=C.CC=O  44.8 ± 0.3  1.9 ± 0.3
CO/C=N/C(C)O>>CC=O.COC=N  48.2 ± 0.5  12.5 ± 0.5
C=NCSC(C)O>>C=NCS.CC=O  53.5 ± 0.5  17.4 ± 0.5
CC(O)NN1C(=O)C=C1O>>CC=O.NN1C(=O)C=C1O  55.1 ± 0.7  17.6 ± 0.7
CCC(C=S)(CN)C(C)=O>>CC=O.CCC(=C=S)CN  64.6 ± 0.7  28.2 ± 0.7
CCC(C=S)(CN)C(C)=O>>C/C=C(/C=S)CN.CC=O  66.3 ± 0.7  22.1 ± 0.7
CCOC(=S)C/C=N\C>>C/N=C\CC=S.CC=O  73.6 ± 0.7  23.7 ± 0.6